Calculated start, saddle point and product (gas phase, electronic energies; ±0.03 eV)

CN[C@@H]1OC[C@H]1C(=O)Cl → C=CC(=O)Cl.CNC=O (retro-[2+2] cycloaddition)

Reactant (Å):
C -1.5 -1.1 -1.5
N -0.5 0.1 -1.6
C -0.2 0.7 -0.3
O 0.7 1.8 -0.5
C 1.5 1.3 0.6
C 0.8 -0.0 0.6
C 0.3 -0.6 1.9
O 0.5 -1.7 2.3
Cl -0.6 0.6 2.9
H -2.4 -0.7 -1.0
H -1.7 -1.5 -2.4
H -1.1 -1.9 -0.8
H 0.3 -0.2 -2.1
H -1.1 0.9 0.2
H 1.4 1.9 1.5
H 2.6 1.3 0.3
H 1.4 -0.8 0.1

Transition state (Å), 0.89 eV above it:
C -1.7 -1.0 -1.7
N -0.5 -0.1 -1.6
C -0.2 0.5 -0.5
O 0.8 1.4 -0.6
C 1.5 1.3 0.7
C 1.3 -0.1 1.1
C 0.5 -0.5 2.1
O 0.3 -1.6 2.7
Cl -0.7 0.8 2.7
H -2.2 -1.0 -0.7
H -2.4 -0.6 -2.4
H -1.4 -2.0 -2.0
H 0.1 -0.1 -2.4
H -0.9 0.5 0.3
H 1.1 2.0 1.4
H 2.5 1.5 0.4
H 2.0 -0.9 0.7

Product (Å), at -0.66 eV:
C -2.1 -0.7 -2.0
N -1.0 0.1 -2.2
C -0.3 0.7 -1.2
O 0.7 1.4 -1.3
C 2.0 1.0 1.3
C 1.9 -0.2 1.9
C 0.8 -0.7 2.7
O 0.7 -1.8 3.2
Cl -0.6 0.4 2.8
H -2.3 -0.8 -0.9
H -3.0 -0.3 -2.5
H -1.9 -1.8 -2.3
H -0.6 0.2 -3.1
H -0.7 0.5 -0.2
H 1.2 1.7 1.4
H 2.9 1.3 0.7
H 2.7 -0.9 1.8

Changing bonds at start, saddle and product (Å; atoms numbered as listed): C3–C6 1.57, 2.25, 3.88; O4–C5 1.44, 1.49, 2.98